Lowest calculated barriers found (gas phase, no zero-point energy; relative to separate molecules; products apart, ions in contact; closed-shell steps only; from a machine-learned potential)

# C=C=C(O)OCC
→ C=CC(=O)OCC: energy change -44 ± 1 kcal/mol, barrier 33 ± 1 kcal/mol  ([1,3] hydrogen shift)
→ C=C.C=CC(=O)O: energy change -25 ± 1 kcal/mol, barrier 37 ± 1 kcal/mol  (loss of ethylene)
→ C=C[C-](O)/[O+]=C/C: energy change +23 ± 2 kcal/mol, barrier 41 ± 1 kcal/mol  ([1,4] hydrogen shift)
→ C=C=C=O.CCO: energy change +14 ± 1 kcal/mol, barrier 46 ± 1 kcal/mol  (loss of ethanol)
→ CC#CO.CC=O: energy change +14 ± 1 kcal/mol, barrier 52 ± 1 kcal/mol  (loss of acetaldehyde)


# C=C[C@H](F)[C@@]1(O)CO1
→ C=CC(F)C(=O)CO: energy change -18 ± 1 kcal/mol, barrier 42 ± 1 kcal/mol
→ C=C[C@H](F)[C@H](O)C=O: energy change -16 ± 1 kcal/mol, barrier 47 ± 1 kcal/mol
→ C/C=C\F.O=C1CO1: energy change +13 ± 1 kcal/mol, barrier 51 ± 1 kcal/mol
→ O=C(O)CC/C=C/F: energy change -40 ± 1 kcal/mol, barrier 52 ± 1 kcal/mol
→ C=C/C(F)=C(\O)CO: energy change -11 ± 1 kcal/mol, barrier 62 ± 1 kcal/mol
→ C=CC(F)/C(O)=[O+]\[CH2-]: energy change +52 ± 1 kcal/mol, barrier 64 ± 1 kcal/mol  (ring opening)
→ C=CC(F)C(=O)OC: energy change -26 ± 1 kcal/mol, barrier 68 ± 1 kcal/mol
→ C[C@H]1O[C@@]2(CO2)[C@H]1F: energy change +7 ± 1 kcal/mol, barrier 71 ± 1 kcal/mol
→ C=C=CC1(O)CO1.F: energy change +24 ± 1 kcal/mol, barrier 71 ± 1 kcal/mol  (loss of hydrogen fluoride)


# S=C(Cl)CC1=NC1
→ C=C(Cl)SCC#N: energy change -32 ± 1 kcal/mol, barrier 24 ± 1 kcal/mol
→ Cl.S=C=CC1=NC1: energy change +16 ± 1 kcal/mol, barrier 50 ± 1 kcal/mol  (loss of hydrogen chloride)
→ S/C(Cl)=C/C1=NC1: energy change +2 ± 1 kcal/mol, barrier 55 ± 1 kcal/mol  ([1,3] hydrogen shift)
→ N#CCCC(=S)Cl: energy change -41 ± 1 kcal/mol, barrier 56 ± 2 kcal/mol
→ S[C@]1(Cl)C[C@]12C=N2: energy change +25 ± 1 kcal/mol, barrier 63 ± 1 kcal/mol


# C=CC(O)SC(C)(C)ON
→ C=CC=O.CC(C)(S)ON: energy change +12 ± 1 kcal/mol, barrier 47 ± 1 kcal/mol
→ CC(C)=S.NOC/C=C/O: energy change +21 ± 1 kcal/mol, barrier 64 ± 1 kcal/mol
→ C=C.CC(C)(ON)SC=O: energy change +12 ± 1 kcal/mol, barrier 87 ± 1 kcal/mol  (loss of ethylene)


# C1COC2CSN2C1
→ C1=NCCCO1.C=S: energy change +4 ± 1 kcal/mol, barrier 45 ± 1 kcal/mol  (retro-[2+2] cycloaddition)
→ C=CCN1SCC1O: energy change +7 ± 1 kcal/mol, barrier 83 ± 1 kcal/mol


# CO/C(=C/N)N(C)O
→ C/N=C(/C=N)OC.O: energy change -31 ± 1 kcal/mol, barrier 23 ± 1 kcal/mol  (loss of water)
→ C/N=C(\C=N)OC.O: energy change -34 ± 1 kcal/mol, barrier 31 ± 1 kcal/mol  (loss of water)


# C=C1CNP(O)C1
→ C=C1C[NH2+]P([O-])C1: energy change +15 ± 1 kcal/mol, barrier 32 ± 1 kcal/mol  ([1,3] hydrogen shift)
→ C=C(C)CNP=O: energy change -3 ± 1 kcal/mol, barrier 32 ± 1 kcal/mol
→ C=C1CN=PC1.O: energy change +39 ± 1 kcal/mol, barrier 60 ± 1 kcal/mol  (loss of water)
→ C=C(C)C/N=P/O: energy change +14 ± 1 kcal/mol, barrier 72 ± 1 kcal/mol


# CSC(N)(O)F.O=c1cco[nH]1
→ CSC(N)(O)F.Oc1ccon1: energy change -5 ± 1 kcal/mol, barrier 39 ± 1 kcal/mol
→ CS[C@](O)(F)N[C@]1(O)C=CON1: energy change +9 ± 1 kcal/mol, barrier 46 ± 1 kcal/mol  (addition)
→ CS[C@](O)(F)N[C@H]1CC(=O)NO1: energy change -10 ± 1 kcal/mol, barrier 53 ± 1 kcal/mol  (addition)


# O/C=C(/S)CO.OC(S)=C=S
→ OCC(=[SH+])C(O)/C([S-])=C(\O)S: energy change -11 ± 2 kcal/mol, barrier 12 ± 2 kcal/mol  (addition)
→ OC[C@H](S)[C@H](O)C(=S)C(O)=S: energy change -45 ± 1 kcal/mol, barrier 14 ± 1 kcal/mol  (addition)
→ O/C=C(/S)CO/C(S)=C(\O)S: energy change -24 ± 1 kcal/mol, barrier 20 ± 1 kcal/mol  (addition)
→ O/C=C(/[S-])CO.OC(=[SH+])C=S: energy change -6 ± 1 kcal/mol, barrier 20 ± 2 kcal/mol  (hydrogen transfer between molecules)
→ O=C(S)C(=S)[C@H](O)[C@H](S)CO: energy change -48 ± 1 kcal/mol, barrier 21 ± 1 kcal/mol  (addition)
→ OCC(=S)[C@H](O)C(=S)[C@@H](O)S: energy change -30 ± 1 kcal/mol, barrier 22 ± 1 kcal/mol  (addition)
→ OCC(=S)[C@H](O)C(=S)[C@H](O)S: energy change -31 ± 1 kcal/mol, barrier 25 ± 1 kcal/mol  (addition)
→ O=C(S)C(=S)C(S)(CO)CO: energy change -43 ± 1 kcal/mol, barrier 29 ± 1 kcal/mol  (addition)


# CN(C)[C@]1(C)SC[C@]1(C)O
→ C/C(O)=C(\C)N(C)C.C=S: energy change +28 ± 1 kcal/mol, barrier 41 ± 1 kcal/mol  (retro-[2+2] cycloaddition)
→ CSC(C)(C(C)=O)N(C)C: energy change -4 ± 1 kcal/mol, barrier 82 ± 1 kcal/mol
→ C.CN(C)C1(C)SCC1=O: energy change +11 ± 1 kcal/mol, barrier 91 ± 1 kcal/mol  (loss of methane)


# C1SCC12NO2.FCCC1=CN1
→ [NH-]/C(=C\[S+]1CC2(C1)NO2)CCF: energy change -44 ± 1 kcal/mol, barrier 14 ± 2 kcal/mol
→ [O-]C1(NC2[NH+]=C2CCF)CSC1: energy change -21 ± 2 kcal/mol, barrier 28 ± 2 kcal/mol


# COCC1(CCl)C=CC=[O+]1
→ C=[O+]CC1(CCl)C=CCO1: energy change +18 ± 1 kcal/mol, barrier 36 ± 1 kcal/mol  ([1,6] hydrogen shift)
→ C/[O+]=C/C1(CCl)C=CCO1: energy change +13 ± 1 kcal/mol, barrier 46 ± 1 kcal/mol  ([1,4] hydrogen shift)
→ C[C@H]1C=[O+][C@@]2(CCl)CO[C@@H]12: energy change +7 ± 1 kcal/mol, barrier 67 ± 1 kcal/mol